Loss of water, calculated (gas phase, no zero-point energy; products apart, ions in contact; closed-shell steps only; from a machine-learned potential, ±0.02 eV)

(barrier, reaction energy; eV)
C=CCC([O-])C(=O)O>>C=CCC1=C([O-])O1.O  2.04  1.32
CO[C@H](F)[C@](O)([SiH3])P>>COC(F)C([SiH3])=P.O  2.25  0.31
CN[C@H](O)[C@H]1C[C@@H]1Br>>C/N=C\[C@H]1C[C@@H]1Br.O  2.42  0.54
N[C@H]1CN[C@H](O)[C@@H](N)C1>>NC1=CNCC(N)C1.O  2.64  0.58
CC[C@H](O)[Si@H](C)F>>C/C=C/[SiH](C)F.O  2.90  0.23
CO[C@H](F)[C@](O)([SiH3])P>>COC(F)C(=[SiH2])P.O  2.98  1.04